Calculated relative energies of isomers, kcal/mol (electronic energies, gas phase; best shapes found; ±0.5 kcal/mol)

isomer,energy
C=NC(N)CCC,0.0
CC/C=C/NNC,26.3
CCCC1NN1C,29.2
CCC/C=[NH+]\[N-]C,37.7